Isomers, calculated energies in kcal/mol (gas phase, electronic energies; best shapes found; from a machine-learned potential, ±0.7 kcal/mol)

CC(=O)CCCCc1ccccc1 < OC/C=C\CCCc1ccccc1 < c1ccc(CCCCC2CO2)cc1
0.0, 20.3, 28.9

---

C=C(CC)/C(F)=N/OCC < CCON1CC(C)C=C1F < CCO/N=C(\F)[C@H]1C[C@H]1C < C=CC/C=C(\F)NOCC < CCON/C(F)=C1\CC1C
0.0, 4.0, 8.5, 19.1, 33.9